Isomers, calculated energies in kJ/mol (gas phase, no zero-point energy; best shapes found; machine-learned potential, ±3 kJ/mol)

isomer,energy
C[C@@]1(N)S[C@@H]1SCBr,0
C[C@@]1(N)S[C@H]1SCBr,3
CC(=N)C(S)SCBr,4
C=C(N)C(S)SCBr,14

---

isomer,energy
C[C@@]1(F)CNC[C@@]1(N)F,0
C/N=C(\F)C(C)(F)CN,49
CC(F)(CN)C(=N)CF,50
CC(F)(CN)/C(F)=C\N,75
C[C@@](F)(CN)[C@]1(F)CN1,108
[CH2-]/[NH+]=C(/F)C(C)(F)CN,242

---

isomer,energy
C#CC1=NC(=O)CO1,0
C#Cc1nc(O)co1,16
C#Cc1[nH+]c([O-])co1,84

---

isomer,energy
CC1=CC(Br)C(=S)C1=C=O,0
C=C1CC(Br)C(=S)C1=C=O,11
C=C1CC(Br)C(=C=C=O)S1,78
C=C=CC(Br)C(=S)C=C=O,149
C=C=CC(Br)C(S)=C=C=O,227
C=C=CC(Br)C(=S)C#CO,300